Calculated relative energies of isomers, eV (gas phase, electronic energies; best shapes found; ±0.02 eV)

B/C(CC)=N\C1(C)COC1 < BC(=C)N(C)C1(C)COC1 < CN(C1BC1)C1(C)COC1
0.00, 0.26, 1.07

CCC(=N)/C=C\NC < CC/C(=C/C=N)NC < CCC(/C=C\N)=N\C < CC/C(CC=N)=N\C < CCC(=C=CN)NC
0.00, 0.05, 0.06, 0.42, 1.17

C=C1CC/C1=N/C < C=NCCC#CC < C=C=C1CCN1C
0.00, 0.41, 0.93

C=C(BC)/C(Cl)=C/BCCl < CBC1=C(Cl)C(BCCl)C1 < C=C(BC)C1(Cl)CB1CCl
0.00, 0.33, 0.81